Easiest reactions found, calculated (gas phase, electronic energies; products apart, ions in contact; closed-shell steps only)

{
  "reactant": "CN=C=C(CN)SC",
  "reactions_kcal_mol": [
    {
      "product": "C=N.CNC#CSC",
      "barrier": 51.2,
      "reaction_energy": 36.3,
      "error": 0.6
    },
    {
      "product": "C=S.CNC#CCN",
      "barrier": 51.5,
      "reaction_energy": 42.1,
      "error": 0.6
    },
    {
      "product": "C=N/[C-]=C(/CN)[SH+]C",
      "barrier": 67.1,
      "reaction_energy": 59.6,
      "error": 0.6,
      "type": "[1,5] hydrogen shift"
    }
  ]
}

{
  "reactant": "N=C(OCO)C(N)(F)N=O",
  "reactions_kcal_mol": [
    {
      "product": "C=O.NC(=O)C(N)(F)N=O",
      "barrier": 40.2,
      "reaction_energy": -0.4,
      "error": 0.7,
      "type": "loss of formaldehyde"
    },
    {
      "product": "C=O.N=C(O)C(N)(F)N=O",
      "barrier": 54.5,
      "reaction_energy": 15.8,
      "error": 0.7,
      "type": "loss of formaldehyde"
    },
    {
      "product": "F.N=C(N=O)C(=N)OCO",
      "barrier": 59.3,
      "reaction_energy": 16.6,
      "error": 0.8,
      "type": "loss of hydrogen fluoride"
    }
  ]
}

{
  "reactant": "C=CC/C=C(\\[O-])CC",
  "reactions_kcal_mol": [
    {
      "product": "C=C[CH-]/C=C(\\O)CC",
      "barrier": 28.0,
      "reaction_energy": 18.7,
      "error": 0.3,
      "type": "[1,4] hydrogen shift"
    },
    {
      "product": "C/C=C(/[O-])[C@H]1C[C@H]1C",
      "barrier": 48.7,
      "reaction_energy": 10.3,
      "error": 0.3
    },
    {
      "product": "C=CC/C=C(\\O)[CH-]C",
      "barrier": 52.8,
      "reaction_energy": 33.2,
      "error": 0.3,
      "type": "[1,3] hydrogen shift"
    },
    {
      "product": "[CH-]=CC/C=C(\\O)CC",
      "barrier": 56.9,
      "reaction_energy": 44.6,
      "error": 0.3,
      "type": "[1,6] hydrogen shift"
    },
    {
      "product": "C=CO/C(=C\\[CH2-])CC",
      "barrier": 64.6,
      "reaction_energy": 42.4,
      "error": 0.4,
      "type": "[1,4] shift of a group"
    },
    {
      "product": "C=C.C=CC/C=[C-]\\O",
      "barrier": 72.5,
      "reaction_energy": 71.1,
      "error": 0.3,
      "type": "loss of ethylene"
    },
    {
      "product": "[CH-]=C(CC)OCC=C",
      "barrier": 72.9,
      "reaction_energy": 57.8,
      "error": 0.3,
      "type": "[3,3] sigmatropic shift"
    }
  ]
}

{
  "reactant": "C[C@H](O)[C@H](Br)C#C[C@](C)(N)F",
  "reactions_kcal_mol": [
    {
      "product": "CC(=N)C#C[C@@H](Br)[C@H](C)O.F",
      "barrier": 33.1,
      "reaction_energy": 10.1,
      "error": 0.8,
      "type": "loss of hydrogen fluoride"
    }
  ]
}

{
  "reactant": "C[C@H](O)C(C)(C)[C@@H](F)NN",
  "reactions_kcal_mol": [
    {
      "product": "C=CC(C)(C)C(F)NN.O",
      "barrier": 76.1,
      "reaction_energy": 18.2,
      "error": 0.7,
      "type": "loss of water"
    },
    {
      "product": "CC(O)C(C)(C)C(=N)F.N",
      "barrier": 91.4,
      "reaction_energy": -15.8,
      "error": 0.7,
      "type": "loss of ammonia"
    },
    {
      "product": "CC(C)C(C)O.N/N=C/F",
      "barrier": 107.8,
      "reaction_energy": 23.2,
      "error": 0.7
    }
  ]
}

{
  "reactant": "C[C@H]1N=CC2=C[C@@]21C",
  "reactions_kcal_mol": [
    {
      "product": "CC1=NC=C2CC21C",
      "barrier": 41.2,
      "reaction_energy": -15.5,
      "error": 0.6,
      "type": "[1,5] hydrogen shift"
    },
    {
      "product": "C/C=N\\C=C1C=C\\1C",
      "barrier": 44.4,
      "reaction_energy": -1.5,
      "error": 0.6,
      "type": "ring opening"
    },
    {
      "product": "C=C1C=C=CNC1C",
      "barrier": 63.1,
      "reaction_energy": -7.3,
      "error": 0.6
    }
  ]
}

{
  "reactant": "N=C1CNC1(Cl)C=S",
  "reactions_kcal_mol": [
    {
      "product": "N#CCN/C(Cl)=C/S",
      "barrier": 25.1,
      "reaction_energy": -18.5,
      "error": 0.6
    },
    {
      "product": "N=C=CN/C(Cl)=C\\S",
      "barrier": 42.8,
      "reaction_energy": 7.0,
      "error": 0.6
    },
    {
      "product": "Cl.N=C1CNC1=C=S",
      "barrier": 64.7,
      "reaction_energy": 21.4,
      "error": 0.6,
      "type": "loss of hydrogen chloride"
    },
    {
      "product": "N=C1C=[NH+]C1(Cl)C[S-]",
      "barrier": 65.2,
      "reaction_energy": 39.1,
      "error": 2.1,
      "type": "[1,4] hydrogen shift"
    },
    {
      "product": "N[C@]12CN1[C@@]2(Cl)C=S",
      "barrier": 83.2,
      "reaction_energy": 20.9,
      "error": 0.6
    },
    {
      "product": "CNC(Cl)(C#N)C=S",
      "barrier": 86.6,
      "reaction_energy": -14.6,
      "error": 0.6
    }
  ]
}

{
  "reactant": "C/C([O-])=C/CC(=O)O",
  "reactions_kcal_mol": [
    {
      "product": "C/C(O)=C/C=C(\\[O-])O",
      "barrier": 36.6,
      "reaction_energy": 24.0,
      "error": 0.3,
      "type": "[1,4] hydrogen shift"
    },
    {
      "product": "[CH2-]/C(O)=C/CC(=O)O",
      "barrier": 56.9,
      "reaction_energy": 42.1,
      "error": 0.3,
      "type": "[1,3] hydrogen shift"
    },
    {
      "product": "[CH2-]/C=C(/C)OC(=O)O",
      "barrier": 67.5,
      "reaction_energy": 52.4,
      "error": 0.5,
      "type": "[1,4] shift of a group"
    }
  ]
}

{
  "reactant": "BC#CC#CC",
  "reactions_kcal_mol": [
    {
      "product": "CC#CC1=CB1",
      "barrier": 69.2,
      "reaction_energy": -6.1,
      "error": 2.1
    },
    {
      "product": "BC=C=C=C=C",
      "barrier": 82.3,
      "reaction_energy": 13.8,
      "error": 0.4,
      "type": "[1,5] hydrogen shift"
    }
  ]
}

{
  "reactant": "C#CC/C([O-])=C/c1ccncc1",
  "reactions_kcal_mol": [
    {
      "product": "[C-]1=CO/C(=C\\c2ccncc2)C1",
      "barrier": 25.6,
      "reaction_energy": 23.6,
      "error": 0.9,
      "type": "ring closure (ring of 5)"
    },
    {
      "product": "O=C1C[C-]=CC1c1ccncc1",
      "barrier": 35.7,
      "reaction_energy": 18.1,
      "error": 0.9,
      "type": "ring closure (ring of 5)"
    },
    {
      "product": "C#COC(=C)C=C1C=C[N-]C=C1",
      "barrier": 66.9,
      "reaction_energy": 43.9,
      "error": 0.8,
      "type": "[1,3] shift of a group"
    },
    {
      "product": "C#CCC(=[CH-])Oc1ccncc1",
      "barrier": 80.4,
      "reaction_energy": 66.6,
      "error": 0.9,
      "type": "[1,3] shift of a group"
    },
    {
      "product": "C#CC/C(O)=C/c1c[c-]ncc1",
      "barrier": 98.0,
      "reaction_energy": 65.4,
      "error": 0.8,
      "type": "hydrogen shift"
    }
  ]
}

{
  "reactant": "CBC(C)(C)C1=CPC1C",
  "reactions_kcal_mol": [
    {
      "product": "CBC(C)(C)/C(C=P)=C\\C",
      "barrier": 28.5,
      "reaction_energy": 6.3,
      "error": 0.7,
      "type": "ring opening"
    },
    {
      "product": "BC.C=C(C)C1=CPC1C",
      "barrier": 29.6,
      "reaction_energy": 28.8,
      "error": 0.7
    },
    {
      "product": "CBC(C)(C)C1=C(C)PC1",
      "barrier": 50.9,
      "reaction_energy": -2.2,
      "error": 0.7
    },
    {
      "product": "CB/C(C)=C(/C=P)C(C)C",
      "barrier": 104.2,
      "reaction_energy": 2.0,
      "error": 2.1
    }
  ]
}

{
  "reactant": "CNCOC(C)=O",
  "reactions_kcal_mol": [
    {
      "product": "C=NC.CC(=O)O",
      "barrier": 24.4,
      "reaction_energy": 15.7,
      "error": 0.5,
      "type": "loss of acetic acid"
    },
    {
      "product": "C=O.CNC(C)=O",
      "barrier": 48.5,
      "reaction_energy": 17.4,
      "error": 0.5,
      "type": "loss of formaldehyde"
    },
    {
      "product": "CN1COC1(C)O",
      "barrier": 62.6,
      "reaction_energy": 25.4,
      "error": 0.5
    },
    {
      "product": "C=C(O)OCNC",
      "barrier": 77.4,
      "reaction_energy": 26.8,
      "error": 0.5,
      "type": "[1,3] hydrogen shift"
    },
    {
      "product": "C=C=O.CNCO",
      "barrier": 82.5,
      "reaction_energy": 42.2,
      "error": 0.5,
      "type": "loss of ketene"
    },
    {
      "product": "CC1(O)CNCO1",
      "barrier": 88.3,
      "reaction_energy": 7.5,
      "error": 0.5
    },
    {
      "product": "CC(=O)CNCO",
      "barrier": 94.6,
      "reaction_energy": 12.0,
      "error": 0.5
    }
  ]
}